Calculated reaction energies (gas phase, electronic energies; closed-shell steps only; ±2 kJ/mol)

product, reaction energy (kJ/mol)

Start: CC1(C(N)C=N)CC1
CC1([C@H]2N[C@@H]2N)CC1	49
C/C(=C/C=N)CCN	-33